Isomers, calculated energies in kcal/mol (gas phase, no zero-point energy; best shapes found; ±0.6 kcal/mol)

isomer,energy
C=C(Cl)/C=C(/C)C=N,0.0
C=C(Cl)/C=C(\C)C=N,0.6
C=C/C=C(C)\C=N\Cl,17.6
C=C=C/C(C)=C\NCl,41.9

isomer,energy
CC1CCCN=C1Cl,0.0
CN1CCCC=C1Cl,13.0
C=CCC/C(Cl)=N/C,19.4

isomer,energy
CC[C@]1(C)C[C@H](Cl)CC1=N,0.0
CC[C@]1(C)CC(Cl)=C[C@H]1N,8.8
CC[C@]1(C)C(=N)C[C@]1(C)Cl,17.4
C=C(Cl)C/C(N)=C(/C)CC,20.5

isomer,energy
CS(=O)CP(O)CCO,0.0
CS(=O)(=O)CPCCO,9.0
C=S(C)(=O)OPCCO,47.2
CS(=O)(O)=CPCCO,47.9
C=S(=O)(O)CPCCO,54.7
CS1(=O)(O)CPC1CO,75.8

isomer,energy
PCc1ccccc1,0.0
C1=CCC2(C=C1)CP2,29.2
C1=CC2(C=CC1)CP2,29.3
PCC1=C=CC=CC1,75.5

isomer,energy
CC(=O)NP1CCC1,0.0
C=CCPNC(C)=O,4.1
CC1=NPCCCO1,12.2
C=CCP/N=C(\C)O,16.9